Easiest reactions found, calculated (gas phase, no zero-point energy; reactants and products apart; ±0.8 kcal/mol)

reaction, barrier, reaction energy (kcal/mol)
C[C@@]1(P)C[C@H]1F.N=C(F)N=C=S>>C[C@@]1(PN/C(F)=N\C=S)C[C@H]1F,37,-16
C[C@@]1(P)C[C@H]1F.N=C(F)N=C=S>>C[C@@]1(PF)C[C@H]1F.N=CN=C=S,65,-18
C[C@@]1(P)C[C@H]1F.N=C(F)N=C=S>>C[C@@]1(PN[C@@H](F)N=C=S)C[C@H]1F,67,-24
C[C@@]1(P)C[C@H]1F.N=C(F)N=C=S>>C[C@]1(P)[C@H](F)[C@H]1N/C(F)=N\C=S,71,-4